Calculated reaction path (gas phase, electronic energies; ±0.7 kcal/mol)

C[C@H]1C=C[C@@H](Cl)[C@@]1(C)N → CC(=N)C(C)C/C=C/Cl

Reactant (Å):
C -0.263 -0.761 -2.022
C 0.243 -0.786 -0.590
C 1.719 -0.515 -0.434
C 1.985 0.140 0.697
C 0.714 0.370 1.455
Cl 0.690 1.921 2.351
C -0.395 0.260 0.367
C -1.721 -0.186 0.951
N -0.612 1.497 -0.366
H 0.210 -1.561 -2.593
H -1.341 -0.907 -2.060
H -0.042 0.188 -2.506
H 0.035 -1.777 -0.169
H 2.458 -0.865 -1.142
H 2.956 0.418 1.076
H 0.571 -0.390 2.224
H -2.447 -0.339 0.154
H -2.113 0.576 1.626
H -1.609 -1.113 1.512
H -0.930 2.210 0.277
H 0.268 1.834 -0.742

Transition state (Å), 64 kcal/mol above it:
C -0.150 -1.170 -1.897
C 0.199 -0.678 -0.485
C 1.572 -0.064 -0.410
C 1.978 0.281 0.896
C 1.163 0.182 1.989
Cl 1.597 0.903 3.516
C -0.773 0.412 -0.076
C -2.081 0.136 0.559
N -0.441 1.579 -0.523
H 0.495 -2.008 -2.153
H -1.184 -1.506 -1.973
H 0.015 -0.375 -2.624
H 0.046 -1.516 0.214
H 2.312 -0.358 -1.144
H 2.952 0.735 1.036
H 0.277 -0.429 2.053
H -2.764 -0.267 -0.192
H -2.524 1.034 0.985
H -1.963 -0.622 1.331
H -0.951 2.407 -0.261
H 0.600 1.535 -0.775

Product (Å), at 14 kcal/mol:
C -0.177 -0.991 -1.916
C 0.106 -0.491 -0.496
C 1.532 0.032 -0.403
C 2.037 0.345 0.972
C 1.351 0.182 2.097
Cl 2.013 0.563 3.650
C -0.929 0.561 -0.145
C -2.222 0.047 0.423
N -0.671 1.783 -0.387
H 0.503 -1.800 -2.179
H -1.197 -1.364 -2.015
H -0.043 -0.178 -2.627
H -0.016 -1.334 0.192
H 2.205 -0.706 -0.851
H 3.047 0.733 1.042
H 0.338 -0.185 2.152
H -2.642 -0.729 -0.218
H -2.952 0.846 0.534
H -2.051 -0.407 1.401
H -1.467 2.371 -0.144
H 1.609 0.935 -1.013

Changing bonds at start, saddle and product (Å; atoms numbered as listed): C5–C7 1.56, 2.84, 3.22; N9–H21 1.01, 1.07, 2.51; C3–H21 2.78, 1.91, 1.09


CCC1C=C1[C]SN(C)CC → CC/C=C\C#CSN(C)CC (ring opening)

Reactant (Å):
C 2.621 2.152 3.447
C 1.732 1.850 2.248
C 1.901 0.426 1.774
C 1.099 -0.690 2.338
C 0.712 -0.301 1.146
C 0.106 -0.420 -0.107
S -1.385 0.114 -0.302
N -1.781 -0.021 -1.937
C -3.215 -0.166 -2.135
C -0.925 -0.823 -2.804
C -1.078 -2.328 -2.635
H 2.513 3.185 3.776
H 2.367 1.501 4.283
H 3.671 1.987 3.203
H 0.684 2.006 2.510
H 1.967 2.536 1.429
H 2.891 0.207 1.369
H 1.094 -1.504 3.038
H -3.582 -1.176 -1.932
H -3.445 0.092 -3.168
H -3.742 0.530 -1.485
H 0.104 -0.532 -2.599
H -1.166 -0.524 -3.825
H -0.809 -2.632 -1.625
H -0.417 -2.844 -3.331
H -2.097 -2.655 -2.841

Transition state (Å), 6 kcal/mol above it:
C 2.581 2.297 3.102
C 1.703 1.636 2.040
C 2.079 0.194 1.864
C 1.387 -0.909 2.436
C 0.587 -0.661 1.380
C -0.063 -0.479 0.271
S -1.638 -0.195 -0.024
N -1.734 0.092 -1.728
C -3.146 0.112 -2.094
C -0.908 -0.779 -2.562
C -1.267 -2.258 -2.552
H 2.354 3.359 3.175
H 2.410 1.842 4.077
H 3.638 2.195 2.861
H 0.653 1.700 2.324
H 1.820 2.156 1.088
H 3.053 0.025 1.398
H 1.747 -1.844 2.836
H -3.644 -0.859 -1.993
H -3.222 0.440 -3.129
H -3.668 0.832 -1.467
H 0.121 -0.645 -2.234
H -0.985 -0.375 -3.573
H -1.194 -2.668 -1.545
H -0.574 -2.805 -3.190
H -2.275 -2.437 -2.924

Product (Å), at -50 kcal/mol:
C 2.114 3.198 2.224
C 2.261 2.014 1.272
C 2.891 0.841 1.948
C 2.356 -0.386 2.036
C 1.113 -0.760 1.456
C 0.063 -1.109 0.953
S -1.413 -1.655 0.357
N -1.489 -0.867 -1.149
C -2.583 0.092 -1.246
C -1.367 -1.771 -2.295
C -2.542 -2.714 -2.512
H 1.677 4.056 1.715
H 1.475 2.939 3.066
H 3.084 3.502 2.620
H 1.290 1.723 0.871
H 2.881 2.313 0.422
H 3.856 1.005 2.416
H 2.895 -1.166 2.560
H -3.577 -0.361 -1.175
H -2.502 0.601 -2.206
H -2.480 0.827 -0.452
H -0.448 -2.339 -2.157
H -1.228 -1.139 -3.174
H -2.721 -3.319 -1.623
H -2.333 -3.388 -3.342
H -3.455 -2.169 -2.747

Bond lengths, start to saddle to product (Å; atoms in order): C3–C5 1.53, 1.79, 2.44